Retro-[2+2] cycloaddition, calculated (gas phase, no zero-point energy; products apart; closed-shell steps only; machine-learned potential)

(reaction energy, barrier; kcal/mol)
CNCC1=NC(C)C1 → C=CC.CNCC#N: 1 ± 1, 54 ± 2
O[C@H]1N[C@H](Cl)O1 → N=CO.O=CCl: -8 ± 1, 28 ± 1
C[C@@H]1N[C@@H](/C(O)=C2/CO2)N1 → CC=N.N=C/C(O)=C1/CO1: 5 ± 1, 49 ± 2
CC(C)(C)N1COC1=O → C=NC(C)(C)C.O=C=O: -8 ± 1, 36 ± 1
CBC#CCC1(Br)CCO1 → C=C.CBC#CCC(=O)Br: 4 ± 1, 60 ± 1
C=C(C)C1C=NN1 → C#N.C=C(C)C=N: -25 ± 1, 65 ± 1
CCN1C[C@H]([SiH3])[C@H]1C(C)C → C=C[SiH3].CC/N=C\C(C)C: 17 ± 1, 57 ± 1
CCS[C@]1(C)OC[C@@H]1[SiH3] → C=O.CCS/C(C)=C\[SiH3]: 10 ± 1, 48 ± 1
CCS[C@]1(C)OC[C@@H]1[SiH3] → C=C[SiH3].CCSC(C)=O: -7 ± 1, 55 ± 1
CNN(C)C1(C)C=NO1 → C#N.CNN(C)C(C)=O: -52 ± 1, 45 ± 2
CC1=CC(=O)C1=C=S → C#CC.O=C=C=C=S: 23 ± 1, 62 ± 1
C=C(C)C1OCC1(C)C → C=C(C)C=C(C)C.C=O: 11 ± 1, 60 ± 2